Isomers by computed energy, kcal/mol (gas phase, no zero-point energy; best shapes found; machine-learned potential)

CC1(C)CNCCCO1  0.0
C=CCOC(C)(C)CN  13.2 ± 0.6
CC(C)(CN)OC1CC1  18.5 ± 0.6

CC1Cc2csc(S)c2O1  0.0
CC1CC2=C(O1)C(=S)SC2  2.5 ± 0.7
C=CCC1=C(O)C(=S)SC1  3.4 ± 0.7
CC/C=C1/CSC(=S)C1=O  6.8 ± 0.7
C=CCC1CSC(=S)C1=O  9.2 ± 0.7
CC1C=C2CSC(S)=C2O1  13.8 ± 0.7
C[C@H]1C[C@@H]2C=[S+]C([S-])=C2O1  45.2 ± 2.1
CC1Cc2c[sH+]c([S-])c2O1  47.2 ± 0.7

CC(=N)CC(N)N  0.0
CC(N)(N)CC=N  2.7 ± 0.5
C[C@]1(N)C[C@H](N)N1  10.5 ± 0.5

C/C=C1\OCC=NC1O  0.0
C/C=C(/C=O)OCC=N  8.7 ± 0.6
C/C=C\OC/C=N\C=O  9.1 ± 0.6
C=C[C@]12OCCN1[C@@H]2O  18.1 ± 0.6
CCC1=[O+][CH-]C=NC1O  23.5 ± 0.6